Computed reactions, easiest found (gas phase, no zero-point energy; relative to the pair in contact; products in contact; closed-shell steps only)

Reactant: C=CCC(=O)SC.[BH4-]
Product: C=CCC=O.[BH3-]SC
Barrier: 23.9 ± 0.6 kcal/mol
Reaction energy: -17.5 ± 0.6 kcal/mol

Reactant: C=CCC(=O)SC.[BH4-]
Product: B.C.C=CCC(=O)[S-]
Barrier: 28.4 ± 0.6 kcal/mol
Reaction energy: -2.1 ± 0.6 kcal/mol

* * *

Reactant: CSC(=O)Cc1ccco1.[CH2-]C#N
Product: CC#N.CS/C([O-])=C\c1ccco1
Barrier: 3.3 ± 0.9 kcal/mol
Reaction energy: -22.8 ± 0.9 kcal/mol

Reactant: CSC(=O)Cc1ccco1.[CH2-]C#N
Product: CC#N.CSC(=O)Cc1[c-]cco1
Barrier: 19.8 ± 0.9 kcal/mol
Reaction energy: +14.3 ± 0.9 kcal/mol

* * *

Reactant: C#CCCC(=O)SC.[Br-]
Product: C=C([O-])SC.C=C=CBr
Barrier: 62.0 ± 0.7 kcal/mol
Reaction energy: +50.1 ± 0.8 kcal/mol

Reactant: C#CCCC(=O)SC.[Br-]
Product: C#CCCBr.C[S-].[C-]#[O+]
Barrier: 64.3 ± 0.6 kcal/mol
Reaction energy: +46.2 ± 0.7 kcal/mol

Reactant: C#CCCC(=O)SC.[Br-]
Product: CSC(=O)CCBr.[C-]#C
Barrier: 67.8 ± 0.6 kcal/mol
Reaction energy: +62.7 ± 0.8 kcal/mol

Reactant: C#CCCC(=O)SC.[Br-]
Product: C#CCCC(=O)[S-].CBr
Barrier: 68.2 ± 0.7 kcal/mol
Reaction energy: +19.2 ± 0.7 kcal/mol

* * *

Reactant: CSC(=O)CO.[Cl-]
Product: CCl.O=C([S-])CO
Barrier: 59.9 ± 0.5 kcal/mol
Reaction energy: +6.4 ± 0.5 kcal/mol

Reactant: CSC(=O)CO.[Cl-]
Product: CS/C([O-])=C\Cl.O
Barrier: 83.6 ± 0.5 kcal/mol
Reaction energy: +25.0 ± 0.5 kcal/mol

* * *

Reactant: CSC(=O)CC(C)(C)C.[N-]=[N+]=[N-]
Product: CC(C)(C)CC(=O)[S-].CN=[N+]=[N-]
Barrier: 25.9 ± 0.8 kcal/mol
Reaction energy: +1.9 ± 0.8 kcal/mol

Reactant: CSC(=O)CC(C)(C)C.[N-]=[N+]=[N-]
Product: CSC1(CC(C)(C)C)[N-]N=NO1
Barrier: 26.7 ± 0.9 kcal/mol
Reaction energy: +24.1 ± 1.0 kcal/mol

Reactant: CSC(=O)CC(C)(C)C.[N-]=[N+]=[N-]
Product: C=C([O-])SC.CC(C)(C)N=[N+]=[N-]
Barrier: 83.0 ± 2.2 kcal/mol
Reaction energy: +25.5 ± 0.9 kcal/mol

Reactant: CSC(=O)CC(C)(C)C.[N-]=[N+]=[N-]
Product: CN=[N+]=[N-].CSC(=O)C[C-](C)C
Barrier: 104.6 ± 2.2 kcal/mol
Reaction energy: +81.6 ± 2.2 kcal/mol

* * *

Reactant: C=[N+]([O-])[O-].COC(=O)/C=C/C(N)=O
Product: COC(=O)C(/C=C(/N)[O-])C[N+](=O)[O-]
Barrier: 15.2 ± 0.9 kcal/mol
Reaction energy: +1.6 ± 0.9 kcal/mol

* * *

Reactant: CC(=O)[O-].CSC(=O)CS(C)=O
Product: CC(=O)O.CS/C([O-])=C\S(C)=O
Barrier: 9.7 ± 0.8 kcal/mol
Reaction energy: -0.3 ± 0.8 kcal/mol

Reactant: CC(=O)[O-].CSC(=O)CS(C)=O
Product: COC(C)=O.CSC(=O)CS[O-]
Barrier: 64.7 ± 0.8 kcal/mol
Reaction energy: +19.0 ± 0.8 kcal/mol

* * *

Reactant: CSC(=O)CC1CO1.C[O-]
Product: CO.[CH2-]SC(=O)CC1CO1
Barrier: 2.5 ± 0.7 kcal/mol
Reaction energy: +0.1 ± 0.7 kcal/mol

Reactant: CSC(=O)CC1CO1.C[O-]
Product: COC.O=C([S-])CC1CO1
Barrier: 13.9 ± 0.7 kcal/mol
Reaction energy: -32.0 ± 0.7 kcal/mol

Reactant: CSC(=O)CC1CO1.C[O-]
Product: COCC1CO1.C[S-].[C-]#[O+]
Barrier: 41.7 ± 0.7 kcal/mol
Reaction energy: -4.5 ± 0.7 kcal/mol

* * *

Reactant: CC(=O)[O-].CCCC(=O)SC
Product: CC(=O)O.CC/C=C(\[O-])SC
Barrier: 13.7 ± 0.8 kcal/mol
Reaction energy: +12.4 ± 0.8 kcal/mol

Reactant: CC(=O)[O-].CCCC(=O)SC
Product: CCCC(=O)[S-].COC(C)=O
Barrier: 61.1 ± 0.8 kcal/mol
Reaction energy: +1.8 ± 0.8 kcal/mol

* * *

Reactant: CSC(=O)CC(=O)O.[Br-]
Product: CSC(=O)C=C(O)O.[Br-]
Barrier: 20.3 ± 0.7 kcal/mol
Reaction energy: -7.3 ± 0.7 kcal/mol

Reactant: CSC(=O)CC(=O)O.[Br-]
Product: C=C([O-])O.CSC(=O)Br
Barrier: 51.9 ± 0.8 kcal/mol
Reaction energy: +44.5 ± 0.8 kcal/mol

Reactant: CSC(=O)CC(=O)O.[Br-]
Product: CBr.O=C(O)CC(=O)[S-]
Barrier: 63.8 ± 0.6 kcal/mol
Reaction energy: +14.5 ± 0.7 kcal/mol

* * *

Reactant: CSC(=O)CCc1ccccc1.[OH-]
Product: O.[CH2-]SC(=O)CCc1ccccc1
Barrier: 2.2 ± 0.9 kcal/mol
Reaction energy: -3.0 ± 0.9 kcal/mol

Reactant: CSC(=O)CCc1ccccc1.[OH-]
Product: CO.O=C([S-])CCc1ccccc1
Barrier: 45.7 ± 0.9 kcal/mol
Reaction energy: -36.9 ± 0.9 kcal/mol

* * *

Reactant: CSC(=O)C[N+](=O)[O-].O=[N+]=O
Product: C/[S+]=C1/CO1.O=NO[N+](=O)[O-]
Barrier: 59.0 ± 0.8 kcal/mol
Reaction energy: +39.9 ± 0.8 kcal/mol